Lowest calculated barriers found (electronic energies, gas phase; closed-shell steps only)

C=C1C[C@H]2C[C@@]2(C)O1
1. CC(=O)CC1C=C1C; barrier 263 ± 1 kJ/mol, ΔE +91 ± 1 kJ/mol
2. C=C1CC(C)=C(C)O1; barrier 281 ± 1 kJ/mol, ΔE -54 ± 1 kJ/mol
3. C=C1CC(=C)C(C)O1; barrier 284 ± 2 kJ/mol, ΔE -25 ± 1 kJ/mol
4. C=C1CC1CC(C)=O; barrier 305 ± 2 kJ/mol, ΔE +45 ± 1 kJ/mol
5. C=C1C=CC(C)(C)O1; barrier 308 ± 1 kJ/mol, ΔE -61 ± 1 kJ/mol
6. C=C(O)CC1CC1=C; barrier 330 ± 1 kJ/mol, ΔE +92 ± 1 kJ/mol
7. C=C1CC(C)C(=C)O1; barrier 332 ± 1 kJ/mol, ΔE -42 ± 1 kJ/mol
8. C[C@@]12C[C@@H]1[C@@H]1C[C@@H]1O2; barrier 336 ± 9 kJ/mol, ΔE +75 ± 1 kJ/mol
9. C=C(O)CC1C=C1C; barrier 349 ± 1 kJ/mol, ΔE +139 ± 1 kJ/mol

* * *

C/N=C1/CC2C=C1CP2
1. C/N=C1/CC=CC12CP2; barrier 48 ± 9 kJ/mol, ΔE -225 ± 9 kJ/mol  ([1,3] shift of a group)
2. C=N[C@]12C[C@@H]3PC[C@H]1[C@@H]32; barrier 127 ± 9 kJ/mol, ΔE -164 ± 9 kJ/mol